Loss of methanol, calculated (electronic energies, gas phase; products apart; closed-shell steps only; machine-learned potential, ±0.6 kcal/mol)

(reaction energy, barrier; kcal/mol)
COC/C=C\S → C=CC=S.CO: 11, 27
CC/C(N)=C(\CC)COC → C=C(CC)C(=N)CC.CO: 11, 36
COC(O)(O)Cl → CO.O=C(O)Cl: 4, 44
C=C=CC(OC)C(N)=C=N → C=C=C/C=C(/N)C#N.CO: -18, 47
CCOC(N)(OC)SC → CCOC(=N)SC.CO: 9, 47
COC(N)(P)SC(C)=N → CC(=N)SC(=N)P.CO: 10, 56
OCC/C=C\S → C=CC=S.CO: 22, 64
C=C(CCl)C(OC)[SiH2]C → C=C(/C=[SiH]\C)CCl.CO: 30, 71
CC[C@H](OC)[C@H](O)NN → C/C=C/C(O)NN.CO: 17, 73
CC[C@H](OC)[C@H](O)NN → CC/C=C(\O)NN.CO: 13, 74
COC1CC2=C1CCC2 → C1=C2CC=C2CC1.CO: 22, 75
CN/C=C(\CCl)OC → CNC=C=CCl.CO: 30, 78